Computed reactions and their energies (gas phase, no zero-point energy; products apart; closed-shell steps only; ±0.6 kcal/mol)

# C=CC(=S)C=C

| product | reaction energy (kcal/mol) |
|---|---|
| C=CC1=CCS1 | +1.2 |
| C=C[C@]12C[C@H]1S2 | +24.8 |
| C=C=C(S)C=C | +15.6 |
| C=C1S/C1=C/C | +14.3 |


# C[C@H]1CCON2CC=N[C@H]12

| product | reaction energy (kcal/mol) |
|---|---|
| CC1/C=N/C/C=N/OCC1 | +34.6 |
| C[C@H]1CCO[C@]12N=CCN2 | -36.9 |
| C/C=C\CON1C=NCC1 | +18.8 |
| CC1CCON2CC=[NH+][C-]12 | +36.5 |
| C[C-]1CCO[NH+]2CC=NC12 | +77.9 |
| CC(CCO)C1N=CC=N1 | -32.5 |


# C=C[C@H]1CN[C@]1(Cl)CC

| product | reaction energy (kcal/mol) |
|---|---|
| C=CC1CN=C1CC.Cl | +16.4 |
| C=CC1CN/C1=C\C.Cl | +21.0 |
| C/C=C/CN/C(Cl)=C\C | +0.3 |
| C=CC1CN/C1=C/C.Cl | +21.7 |